CC(=O)c1ccccn1 with 4 partners: lowest computed barriers found (gas phase, no zero-point energy; relative to separate molecules; ±0.8 kcal/mol)

- cyclopentadiene → CC(=O)C1=C[C@@H]2[C@H](C=N1)[C@@H]1C=C[C@H]2C1 (barrier 31.0 kcal/mol, reaction energy +3.8 kcal/mol)
- hydrogen cyanide → CC(=O)C1=N[C@@H]2C=C[C@H]1C=N2 (barrier 38.6 kcal/mol, reaction energy +15.2 kcal/mol)
- borane → BC1C=NC(C(C)=O)=CC1 (barrier 10.3 kcal/mol, reaction energy 0.0 kcal/mol)
- hydrogen sulfide → CC(=O)C1=CC=CC(S)N1 (barrier 31.0 kcal/mol, reaction energy +6.6 kcal/mol)